Easiest reactions found, calculated (gas phase, no zero-point energy; relative to separate molecules; products apart, ions in contact; closed-shell steps only; machine-learned potential)

Start: NCC1OCC(=S)O1
- S[C@]12CO[C@H](CN1)O2: barrier 155 ± 2 kJ/mol; energy change 31 ± 2 kJ/mol
- NCC=O.O=C1CS1: barrier 190 ± 2 kJ/mol; energy change 109 ± 2 kJ/mol
- NCC1OC=C(S)O1: barrier 293 ± 2 kJ/mol; energy change 68 ± 2 kJ/mol  ([1,3] hydrogen shift)
- NCC(=O)OCC=S: barrier 314 ± 2 kJ/mol; energy change -2 ± 2 kJ/mol
- N/C=C/OC(=S)CO: barrier 325 ± 2 kJ/mol; energy change 56 ± 2 kJ/mol

Start: C=C/N=C(\F)O[SiH3]
- C=CN([SiH3])C(=O)F: barrier 56 ± 2 kJ/mol; energy change -28 ± 2 kJ/mol  ([1,3] shift of a group)
- FC1(O[SiH3])CC=N1: barrier 203 ± 2 kJ/mol; energy change 51 ± 2 kJ/mol  (ring closure (ring of 4))

Start: C=CC[C@H]1C(=O)OC[C@H]1C(=O)O
- O=C1OC[C@H]2C(=O)OCCC[C@@H]12: barrier 223 ± 2 kJ/mol; energy change -23 ± 2 kJ/mol
- O=C1OC[C@@H]2[C@H]1C=CCC2(O)O: barrier 261 ± 2 kJ/mol; energy change -1 ± 2 kJ/mol
- C=CCC1CCOC1=O.O=C=O: barrier 333 ± 2 kJ/mol; energy change -27 ± 2 kJ/mol  (loss of carbon dioxide)

Start: OCC1CCC=C(Br)C1
- Br[C@]12CCC[C@H](CO1)C2: barrier 262 ± 3 kJ/mol; energy change -20 ± 3 kJ/mol
- Br[C@H]1C[C@H]2CC[C@@H]1OC2: barrier 302 ± 3 kJ/mol; energy change -24 ± 3 kJ/mol
- C=C1CCC=C(Br)C1.O: barrier 306 ± 3 kJ/mol; energy change 44 ± 3 kJ/mol  (loss of water)
- Br.OCC1CC#CCC1: barrier 340 ± 3 kJ/mol; energy change 294 ± 3 kJ/mol  (loss of hydrogen bromide)
- OC[C@]12CC[C@H]1[C@@H](Br)C2: barrier 374 ± 9 kJ/mol; energy change 117 ± 3 kJ/mol
- BrC1=CCCCC1.C=O: barrier 397 ± 3 kJ/mol; energy change 83 ± 3 kJ/mol  (loss of formaldehyde)
- C=C(Br)CC/C=C\CO: barrier 398 ± 3 kJ/mol; energy change 102 ± 3 kJ/mol

Start: COOCN=O.FC1CC[SiH2]1
- COOCNO[Si@H]1CC[C@@H]1F: barrier 95 ± 3 kJ/mol; energy change -241 ± 3 kJ/mol  (addition)

Start: C=N[C@]1(C)OCC[C@H]1C
- C/N=C(/C)C(C)CC=O: barrier 204 ± 3 kJ/mol; energy change 18 ± 3 kJ/mol
- C=CCCO/C(C)=N/C: barrier 259 ± 3 kJ/mol; energy change 47 ± 3 kJ/mol
- C=C1OCCC1C.C=N: barrier 303 ± 3 kJ/mol; energy change 101 ± 3 kJ/mol
- C=NC(=C)C(C)CCO: barrier 306 ± 3 kJ/mol; energy change 65 ± 3 kJ/mol
- C=N/C(C)=C(\C)CCO: barrier 334 ± 3 kJ/mol; energy change 66 ± 3 kJ/mol
- CC(=O)N1CCCC1C: barrier 354 ± 3 kJ/mol; energy change -117 ± 3 kJ/mol

Start: C=CC(S)/N=C(\N)CCCC
- C=CC([S-])NC(=[NH2+])CCCC: barrier 145 ± 3 kJ/mol; energy change 39 ± 3 kJ/mol  ([1,3] hydrogen shift)

Start: O=C(O)[C@H]1C(=O)OC[C@H]1O
- O=C=O.OC1=CC(O)CO1: barrier 121 ± 2 kJ/mol; energy change 65 ± 2 kJ/mol  (loss of carbon dioxide)
- O.O=C1C=CCO1.O=C=O: barrier 219 ± 2 kJ/mol; energy change 17 ± 2 kJ/mol
- O.O=C1OC[C@H]2OC(=O)[C@@H]12: barrier 256 ± 2 kJ/mol; energy change 102 ± 2 kJ/mol  (loss of water)
- O=C(O)[C@H]1C(=O)O[C@@H]1CO: barrier 298 ± 2 kJ/mol; energy change 61 ± 2 kJ/mol
- O=C=C(C(=O)O)C(O)CO: barrier 316 ± 2 kJ/mol; energy change 105 ± 2 kJ/mol

Start: C=C1CC(=N)S1.COC(O)CF
- CO[C@H](CF)O[C@]1(C)CC(=N)S1: barrier 209 ± 4 kJ/mol; energy change -74 ± 4 kJ/mol  (addition)
- CO[C@H](CF)OC[C@@H]1CC(=N)S1: barrier 258 ± 4 kJ/mol; energy change -53 ± 4 kJ/mol  (addition)

Start: C/N=c1/sonc1S.C=N/N=C1/CO1
- C/N=c1/son(CN/N=C2/CO2)c1=S: barrier 49 ± 4 kJ/mol; energy change -66 ± 4 kJ/mol  (addition)
- C=NC1(CN/N=C2/CO2)SON=C1S: barrier 146 ± 4 kJ/mol; energy change -60 ± 4 kJ/mol  (addition)
- C=NN[C@]1([C@@]2(N=C)SON=C2S)CO1: barrier 186 ± 4 kJ/mol; energy change -87 ± 4 kJ/mol  (addition)

Start: C=C=NCNP(N)Cl
- C=NP(N)Cl.CC#N: barrier 125 ± 2 kJ/mol; energy change -35 ± 2 kJ/mol
- C=C=NCNP=[NH2+].[Cl-]: barrier 137 ± 2 kJ/mol; energy change 81 ± 2 kJ/mol  (dissociation)

Start: C#CCC(O)C(C)(C)O
- C=C=C.CC(C)(O)C=O: barrier 199 ± 2 kJ/mol; energy change 68 ± 2 kJ/mol
- C#CCC(O)=C(C)C.O: barrier 319 ± 2 kJ/mol; energy change 65 ± 2 kJ/mol  (loss of water)
- C=C1CC(C(C)(C)O)O1: barrier 327 ± 2 kJ/mol; energy change -37 ± 2 kJ/mol
- CC1(C)OC=CCC1O: barrier 335 ± 2 kJ/mol; energy change -111 ± 2 kJ/mol
- C=C1C[C@H](O)[C@](C)(O)C1: barrier 348 ± 2 kJ/mol; energy change -112 ± 2 kJ/mol
- C#CC.CC(C)(O)C=O: barrier 381 ± 2 kJ/mol; energy change 62 ± 2 kJ/mol
- C#CCCO.CC(C)=O: barrier 397 ± 2 kJ/mol; energy change 63 ± 2 kJ/mol  (loss of acetone)